Easiest reactions found, calculated (gas phase, no zero-point energy; reactants and products apart; ±0.6 kcal/mol)

From C#CC(=C)C#C.CC1=C(S)CC1

| product | barrier (kcal/mol) | reaction energy (kcal/mol) |
|---|---|---|
| C#CC1=C=C[C@@]2(C)CC[C@@]2(S)C1 | 29 | -25 |

From C=N[C@@]([SiH3])(Cl)[C@H](C)O

| product | barrier (kcal/mol) | reaction energy (kcal/mol) |
|---|---|---|
| C=NC(=[SiH2])C(C)O.Cl | 46 | +38 |
| C/N=C(/[SiH3])Cl.CC=O | 47 | +12 |
| C/N=C(/[SiH3])Cl.C=CO | 57 | +21 |
| C[C@@H]1OCN[C@@]1([SiH3])Cl | 61 | -5 |